Isomers, calculated energies in eV (electronic energies, gas phase; best shapes found; ±0.03 eV)

C=N/N=C1/C(O)=CNC1(C)F < C/C=N\N=C1\C(O)=CNC1F < CC/N=N\c1c(O)c[nH]c1F
0.00, 0.02, 0.44

[O-]/[NH+]=C(O)/C(O)=C(/F)Cl < [O-]/[NH+]=C(O)\C(O)=C(\F)Cl < O/C(=C(\F)Cl)C1(O)NO1
0.00, 0.20, 0.52